Calculated relative energies of isomers, kcal/mol (gas phase, no zero-point energy; best shapes found; ±0.6 kcal/mol)

| isomer | energy |
|---|---|
| CC/C=N/CC | 0.0 |
| CCCN1CC1 | 20.0 |
| C=[N+]([CH2-])CCC | 40.5 |

| isomer | energy |
|---|---|
| N=C=CC1(F)CCO1 | 0.0 |
| NC1=C=C(F)CCO1 | 4.3 |
| N=C=C=C(F)CCO | 10.0 |
| NC#CC1(F)CCO1 | 15.4 |